Calculated reactions, lowest barriers found (electronic energies, gas phase; relative to separate molecules; closed-shell steps only; ±4 kJ/mol)

# CSCOCBr.NN/C=C1\CN1
  CSCO[C@@H](Br)[C@@]1([CH-][NH2+]N)CN1   ΔE +54 kJ/mol, Ea = 261 kJ/mol  (addition)